Dissociation: 5 computed examples (electronic energies, gas phase; ±3 kJ/mol)

(barrier; kJ/mol)
- CC[C@H](CCO)[C@@H](Br)NN → CCC(/C=[NH+]\N)CCO.[Br-]: 84
- CCC(N)(Br)CC=C(Cl)Cl → CCC(=[NH2+])CC=C(Cl)Cl.[Br-]: 70
- NNN=C=C=C=O → N#CC#C[O-].N=[NH2+]: 42
- C[C@]([O-])(O)O[C@H]1CN1 → CC(=O)OC1CN1.[OH-]: 88
- CN(OC(Cl)=C=O)C1=CNO1 → C/N=C1\C=[NH+]O1.O=C=C([O-])Cl: 12